C[Si](C)(C)C1=CC(=O)OC1=O with 6 partners: lowest calculated barriers found (electronic energies, gas phase; relative to separate molecules; from a machine-learned potential, ±0.9 kcal/mol)

- ozone → C[Si](C)(C)[C@]12OOO[C@H]1C(=O)OC2=O (barrier 5.4 kcal/mol, reaction energy -44.9 kcal/mol)
- hydrogen bromide → C[Si](C)(C)C1=CC(O)(Br)OC1=O (barrier 17.6 kcal/mol, reaction energy -0.3 kcal/mol)
- vinyl alcohol → C[Si](C)(C)[C@H]1C(=O)OC(=O)[C@@H]1CC=O (barrier 21.7 kcal/mol, reaction energy -31.1 kcal/mol)
- phosphaethene → C=P[C@H]1C(=O)OC(=O)[C@@H]1[Si](C)(C)C (barrier 23.0 kcal/mol, reaction energy -25.8 kcal/mol)
- hydrogen sulfide → C[Si](C)(C)C(=C=O)C(S)C(=O)O (barrier 35.3 kcal/mol, reaction energy 1.9 kcal/mol)
- hydroxylamine → C[Si](C)(C)/C(=C/C(=O)ON)C(=O)O (barrier 37.2 kcal/mol, reaction energy -10.0 kcal/mol)